[R]n1ccc(=O)cc1 ([1,3] hydrogen shift): calculated barriers for 10 substituents R (gas phase, electronic energies; closed-shell steps only; lowest routes found; ±0.7 kcal/mol)

R = dihydroxyboryl: O=c1ccn(B(O)O)cc1 → OB(O)N1C=C=C(O)C=C1

| R | barrier (kcal/mol) | reaction energy (kcal/mol) |
|---|---|---|
| dimethylamino | 60.6 | +40.5 |
| ethyl | 61.0 | +40.9 |
| methyl | 61.0 | +40.9 |
| cyclopropyl | 61.5 | +41.7 |
| hydroxymethyl | 62.0 | +41.5 |
| silyl | 62.3 | +43.2 |
| difluoromethyl | 62.4 | +42.9 |
| trifluoromethyl | 63.1 | +44.2 |
| formyl | 63.9 | +45.7 |
| dihydroxyboryl | 64.0 | +44.0 |